Lowest calculated barriers found (gas phase, no zero-point energy; products apart; closed-shell steps only; machine-learned potential)

{
  "reactant": "CC(N)(O)OC(=O)F",
  "reactions_kcal_mol": [
    {
      "product": "CC(N)=O.O=C(O)F",
      "barrier": 5,
      "reaction_energy": -1,
      "error": 1
    },
    {
      "product": "CC(=N)O.O=C(O)F",
      "barrier": 11,
      "reaction_energy": 10,
      "error": 1
    }
  ]
}

{
  "reactant": "O/N=C(/Cl)C1CCON1",
  "reactions_kcal_mol": [
    {
      "product": "NOCC/C=C(/Cl)N=O",
      "barrier": 44,
      "reaction_energy": 26,
      "error": 1
    },
    {
      "product": "CCON/C=C(/Cl)N=O",
      "barrier": 65,
      "reaction_energy": 23,
      "error": 1
    },
    {
      "product": "C=C(N)/C(Cl)=N\\O.C=O",
      "barrier": 68,
      "reaction_energy": -8,
      "error": 1,
      "type": "loss of formaldehyde"
    },
    {
      "product": "C=CC(NO)/C(Cl)=N\\O",
      "barrier": 86,
      "reaction_energy": 10,
      "error": 1
    }
  ]
}

{
  "reactant": "CC1=C[C@@](C)(O)[C@H](N)CC1",
  "reactions_kcal_mol": [
    {
      "product": "CC1=CC(C)=C(N)CC1.O",
      "barrier": 71,
      "reaction_energy": 8,
      "error": 1,
      "type": "loss of water"
    },
    {
      "product": "CC1=CC(C)(O)C=CC1.N",
      "barrier": 75,
      "reaction_energy": 14,
      "error": 1,
      "type": "loss of ammonia"
    },
    {
      "product": "C=C(C)CCC(N)C(C)=O",
      "barrier": 82,
      "reaction_energy": 11,
      "error": 1
    },
    {
      "product": "CC1=C=C(C)C(N)CC1.O",
      "barrier": 83,
      "reaction_energy": 55,
      "error": 1,
      "type": "loss of water"
    }
  ]
}

{
  "reactant": "C[C@@]12C[C@]1(CCN)O2",
  "reactions_kcal_mol": [
    {
      "product": "C=C(C)C(=O)CCN",
      "barrier": 21,
      "reaction_energy": -55,
      "error": 1
    },
    {
      "product": "CC1=[O+][C-](CCN)C1",
      "barrier": 38,
      "reaction_energy": 14,
      "error": 2,
      "type": "ring opening"
    }
  ]
}